Isomers, calculated energies in kJ/mol (gas phase, no zero-point energy; best shapes found; from a machine-learned potential)

CC(C)(C)[N+]#CCCCl  0
CC(C)(C)C#[N+]CCCl  13 ± 3
C[N+]1=C(CCCl)C1(C)C  105 ± 3
C[C+](C)C/N=C/CCCl  169 ± 3

---

CC1(C)OC[C@@H](O)[C@H]1CF  0
CC(C)=C(CF)C(O)CO  50 ± 3
CC(C)[C@@]1(CF)OC[C@H]1O  86 ± 3

---

C=NB/C=C\C#N  0
B1C=CC2=NCN12  63 ± 2
C=NC1=NBC=C1  83 ± 2
B1=CC=C2NCN12  299 ± 9

---

CNC(Cl)=C=CBr  0
CNC(Br)=C=CCl  2 ± 2
CNC#CC(Cl)Br  33 ± 2